Calculated barriers (gas phase, electronic energies; relative to separate molecules; machine-learned potential, ±0.7 kcal/mol)

Reactions of CNC(=O)S.NC(Cl)CF
1. CNC(=O)NC(Cl)CF.S; barrier 41 kcal/mol
2. CN.O=C(S)NC(Cl)CF; barrier 51 kcal/mol